Calculated reactions, lowest barriers found (gas phase, no zero-point energy; products apart; from a machine-learned potential, ±3 kJ/mol)

**C=C(CC)OC(=O)/N=C/C**

| product | reaction energy (kJ/mol) | barrier (kJ/mol) |
|---|---|---|
| CCC(=O)CC(C)N=C=O | -85 | 119 |
| C#CCC.C/C=N/C(=O)O | 114 | 232 |
| C/C=N/C(=O)O.C=C=CC | 111 | 337 |